Isomers, calculated energies in kcal/mol (gas phase, electronic energies; best shapes found)

| isomer | energy |
|---|---|
| C[C@H]1CC[C@@H](P)[C@H](N)O1 | 0.0 |
| CC(CCCP)OC=N | 8.1 ± 0.6 |
| C[C@H](O)CC[C@@H](P)C=N | 12.6 ± 0.6 |

| isomer | energy |
|---|---|
| C[C@H](Cl)[C@]1(C)CSB(S)O1 | 0.0 |
| C[C@H]1OB(S)SC[C@@]1(C)Cl | 2.2 ± 0.7 |
| CSB1O[C@H](C)[C@](C)(Cl)S1 | 4.9 ± 0.7 |
| CSB(S)O/C(C)=C(/C)Cl | 21.4 ± 0.7 |
| CSB(S)C(C)(Cl)C(C)=O | 34.2 ± 0.7 |

| isomer | energy |
|---|---|
| S=CCC1CCOC=N1 | 0.0 |
| S/C=C\C1CCOC=N1 | 1.3 ± 0.6 |
| CCO/C=N\C=C\C=S | 13.0 ± 0.6 |
| C=CC(/C=C\S)/N=C\O | 13.1 ± 0.7 |
| C=NC(/C=C\S)CC=O | 15.6 ± 0.6 |
| S=C[C@H]1[C@@H]2CCO[C@H]1N2 | 21.8 ± 0.6 |

| isomer | energy |
|---|---|
| C/C(=C/C(N)=O)C(C)Cl | 0.0 |
| C/C(Cl)=C(/C)CC(=N)O | 11.3 ± 0.6 |
| C/C(Cl)=C(C)\C=C(\N)O | 19.4 ± 0.6 |
| C=C(Cl)/C(C)=C\C(N)O | 30.5 ± 0.6 |

| isomer | energy |
|---|---|
| C=C(C#N)CC=S | 0.0 |
| C=C=C=N/C=C/S | 41.3 ± 0.5 |
| C=C=C=NC1CS1 | 42.6 ± 0.5 |
| C=C=C=N[CH-][S+]=C | 72.2 ± 0.5 |

| isomer | energy |
|---|---|
| CC1(F)CCC(=N)C1=O | 0.0 |
| CCC(C)(F)C(=O)C#N | 5.4 ± 0.6 |
| C[C@H]1C(=N)C(=O)[C@]1(C)F | 20.8 ± 0.6 |

| isomer | energy |
|---|---|
| C=CC(=S)CCCOC | 0.0 |
| C=C/C(S)=C/CCOC | 0.9 ± 0.6 |
| C/C=C(S)\C=C\COC | 2.0 ± 0.6 |
| COCCC1CCC1=S | 2.6 ± 0.6 |
| COCCC1CC=C1S | 9.4 ± 0.6 |
| COCC[C@H]1C(=S)[C@H]1C | 16.8 ± 0.6 |

| isomer | energy |
|---|---|
| CC1(C=O)CN=C(N)C1 | 0.0 |
| CC1(C=O)CNC(=N)C1 | 3.5 ± 0.6 |
| CC(C)(C=O)CN=C=N | 20.2 ± 0.6 |
| C=NC1(N)CC(C)=CO1 | 23.5 ± 0.6 |
| C[C@]12C=C(N)N(C1)[C@H]2O | 48.8 ± 0.6 |

| isomer | energy |
|---|---|
| CC(C)(N)CC=N | 0.0 |
| CC(C)(N)/C=C/N | 2.4 ± 0.5 |
| CC1(C)CC(N)N1 | 6.7 ± 0.5 |

| isomer | energy |
|---|---|
| CNC(=O)F | 0.0 |
| C/N=C(/O)F | 19.9 ± 0.3 |
| COC(=N)F | 22.6 ± 0.3 |
| [CH2-]/[NH+]=C(\O)F | 71.4 ± 0.3 |